Easiest reactions found, calculated (gas phase, electronic energies; reactants and products apart; closed-shell steps only)

Reactions of CC(C)COO.OCCN=C=S
→ CC(C)COOC(=S)NCCO: ΔE = -18.1 ± 0.8 kcal/mol; barrier 38.2 ± 0.8 kcal/mol  (addition)

Reactions of C/C(=C/Cl)[C@@H](C)[C@@H](C)C=O
→ C/C=C\OC(Cl)/C(C)=C/C: ΔE = 15.2 ± 0.7 kcal/mol; barrier 48.8 ± 0.7 kcal/mol  ([3,3] sigmatropic shift)
→ C/C=C(\C)CCl.C=CC=O: ΔE = 22.3 ± 0.7 kcal/mol; barrier 52.9 ± 0.7 kcal/mol
→ C/C=C/O.C=C/C(C)=C\Cl: ΔE = 29.3 ± 0.7 kcal/mol; barrier 56.0 ± 0.7 kcal/mol
→ C=C1[C@@H](C)[C@@H](C)CO[C@@H]1Cl: ΔE = -4.4 ± 0.7 kcal/mol; barrier 61.4 ± 0.7 kcal/mol
→ CC1=CO[C@](C)(CCl)[C@H]1C: ΔE = -7.4 ± 0.7 kcal/mol; barrier 67.1 ± 0.7 kcal/mol
→ C[C@H]1C(=O)[C@](C)(CCl)[C@H]1C: ΔE = -4.6 ± 0.7 kcal/mol; barrier 72.4 ± 0.7 kcal/mol
→ C[C@H]1[C@H](O)C/C(=C/Cl)[C@H]1C: ΔE = -6.7 ± 0.7 kcal/mol; barrier 78.4 ± 0.7 kcal/mol

Reactions of C=CC(C)(C)C(C)CS
→ C[C@@H]1CS[C@H](C)C1(C)C: ΔE = -22.9 ± 0.6 kcal/mol; barrier 52.3 ± 0.6 kcal/mol
→ C[C@@H]1CS[C@@H](C)C1(C)C: ΔE = -22.1 ± 0.6 kcal/mol; barrier 53.2 ± 0.6 kcal/mol
→ C=CCS.CC=C(C)C: ΔE = 20.9 ± 0.6 kcal/mol; barrier 57.6 ± 0.6 kcal/mol
→ C=CC(C)(C)C(=C)C.S: ΔE = 18.6 ± 0.6 kcal/mol; barrier 74.2 ± 0.6 kcal/mol  (loss of hydrogen sulfide)
→ C[C@@H]1C(C)(C)[C@]1(C)CS: ΔE = 3.5 ± 0.6 kcal/mol; barrier 77.8 ± 2.1 kcal/mol
→ C=CC(C)(C)CC.C=S: ΔE = 26.1 ± 0.6 kcal/mol; barrier 82.3 ± 0.6 kcal/mol
→ C[C@@H]1C(S)[C@@H](C)C1(C)C: ΔE = -3.5 ± 0.6 kcal/mol; barrier 95.9 ± 0.7 kcal/mol
→ C[C@@H]1[C@H](S)CCC1(C)C: ΔE = -17.8 ± 0.6 kcal/mol; barrier 100.8 ± 0.7 kcal/mol
→ CC1(C)CCCC1CS: ΔE = -17.6 ± 0.6 kcal/mol; barrier 108.8 ± 0.6 kcal/mol

Reactions of C=C(N)COP.NC(Br)O[SiH3]
→ N[C@@H](COP)C[SiH2]O[C@H](N)Br: ΔE = -23.8 ± 0.8 kcal/mol; barrier 43.8 ± 0.8 kcal/mol  (addition)
→ N[C@@H](CN[C@@H](Br)O[SiH3])COP: ΔE = -11.4 ± 0.8 kcal/mol; barrier 77.0 ± 0.8 kcal/mol  (addition)

Reactions of C=C(OC)C(F)(NO)N(C)C
→ C=C(OC)/C(=N\O)N(C)C.F: ΔE = 4.5 ± 0.8 kcal/mol; barrier 29.7 ± 0.8 kcal/mol  (loss of hydrogen fluoride)
→ CO[C@@]1(C)ON[C@@]1(F)N(C)C: ΔE = -0.3 ± 0.8 kcal/mol; barrier 56.7 ± 0.8 kcal/mol
→ CO[C@@]1(C)N(O)[C@]1(F)N(C)C: ΔE = 13.9 ± 0.8 kcal/mol; barrier 68.0 ± 0.8 kcal/mol
→ C#CC(F)(NO)N(C)C.CO: ΔE = 41.8 ± 0.8 kcal/mol; barrier 84.9 ± 0.8 kcal/mol  (loss of methanol)

Reactions of CN(F)C(=O)F.CNN/C=N/O
→ CNN/C=N/OC(O)(F)N(C)F: ΔE = -4.8 ± 0.8 kcal/mol; barrier 41.8 ± 0.8 kcal/mol  (addition)
→ CNN(/C=N/O)C(O)(F)N(C)F: ΔE = -10.2 ± 0.8 kcal/mol; barrier 42.1 ± 0.9 kcal/mol  (addition)